Calculated relative energies of isomers, kJ/mol (gas phase, no zero-point energy; best shapes found; ±3 kJ/mol)

CN1C[C@]2(C)CC[C@H]1N2 < C=C(C)CC/C(N)=N/C < C=C1CCC(N)N(C)C1 < C=C(CC)CN(C)C=N < C=C(CCC=N)CNC
0, 17, 24, 44, 86

C=C(N)C(=O)OC < CN=C=C(O)OC < CO/C(O)=C1\CN1
0, 228, 246